[R]C=CO with acetic acid (addition): calculated barriers against R (electronic energies, gas phase; relative to separate molecules; lowest routes found; machine-learned potential, ±0.6 kcal/mol)

R = chloromethyl: CC(=O)O.O/C=C/CCl → CC(=O)OC(CO)CCl

R,barrier / kcal/mol,reaction energy / kcal/mol
dimethylamino,12.6,-18.3
fluoro,36.7,-23.0
ethyl,38.6,-13.3
dimethylphosphino,44.3,-8.5
chloromethyl,45.8,-11.9